Loss of ethane: 6 computed examples (gas phase, no zero-point energy; products apart, ions in contact; closed-shell steps only)

barrier, reaction energy in kJ/mol
CCC(C)(/C=N\O)C[SiH3]>>C/C(=C\N=O)C[SiH3].CC  308 ± 3  +116 ± 3
CCO[Si](N)([SiH3])CC>>CC.CCO[Si](=N)[SiH3]  321 ± 2  +186 ± 2
COC/[NH+]=C\[Si](C)(C)C>>CC.C[Si]1(C)C=[NH+]CO1  353 ± 3  -108 ± 3
CCC(C)C(CN)CN>>C=CC(CN)CN.CC  386 ± 9  +92 ± 3
CCC(F)(P)CN>>CC.NCC(F)=P  399 ± 2  +97 ± 2
CCO[C@H](O)C[C@H](C)CC>>CC.CCC(C)CC(=O)O  429 ± 2  -57 ± 2